Calculated reaction energies (gas phase, no zero-point energy; products apart; closed-shell steps only; ±0.6 kcal/mol)

O=C1C=C(Br)CC1Br

| product | reaction energy (kcal/mol) | kind |
|---|---|---|
| Br.O=C1C=CC(Br)=C1 | 24.5 | loss of hydrogen bromide |
| O=C1CC=C(Br)C1Br | 4.3 |  |
| OC1=C(Br)CC(Br)=C1 | 10.0 | [1,3] hydrogen shift |
| O=C1[C@H]2[C@@H](Br)[C@H]2[C@@H]1Br | 33.2 |  |
| C=C(Br)/C=C1/OC1Br | 53.1 | [1,5] shift of a group |
| OC1=C=C(Br)CC1Br | 58.0 | [1,3] hydrogen shift |
| OC1=CC(Br)=CC1Br | 12.8 | [1,5] hydrogen shift |

---

CC(CCBr)N(C)S

| product | reaction energy (kcal/mol) | kind |
|---|---|---|
| CC(CCBr)[NH+](C)[S-] | 8.2 | [1,2] hydrogen shift |
| CCC(C)N(S)CBr | -4.6 |  |
| C=CCCBr.CNS | 22.0 |  |
| C/N=C(\C)CCBr.S | 1.9 | loss of hydrogen sulfide |
| CCC(CBr)N(C)S | 1.5 |  |